Calculated reactions, lowest barriers found (gas phase, no zero-point energy; reactants and products apart; closed-shell steps only; from a machine-learned potential)

# C=N.CN=[N+]=[N-]
→ CN1CNN=N1: activation energy 20 ± 1 kcal/mol   ΔE = -15 ± 1 kcal/mol
→ CN1N=NCN1: activation energy 24 ± 1 kcal/mol   ΔE = -9 ± 1 kcal/mol
→ CNCN=[N+]=[N-]: activation energy 69 ± 1 kcal/mol   ΔE = -20 ± 1 kcal/mol

# N=CC(F)F.NO
→ ONNCC(F)F: activation energy 58 ± 2 kcal/mol   ΔE = -4 ± 1 kcal/mol

# CNC[C@]1(C)[C@@H](C)CN1C
→ C/C=C(\C)CNC.C=NC: activation energy 68 ± 2 kcal/mol   ΔE = 17 ± 1 kcal/mol
→ C/N=C(/C)CNC.C=CC: activation energy 71 ± 2 kcal/mol   ΔE = 16 ± 1 kcal/mol
→ CN[C@]1(C)CN(C)C[C@@H]1C: activation energy 77 ± 2 kcal/mol   ΔE = -15 ± 1 kcal/mol
→ C[C-]1CN(C)C(C)C[NH+]1C: activation energy 111 ± 1 kcal/mol   ΔE = 42 ± 1 kcal/mol

# C=CO.N=CBr
→ NC(Br)CC=O: activation energy 21 ± 1 kcal/mol   ΔE = -31 ± 1 kcal/mol
→ Br.C=COC=N: activation energy 30 ± 1 kcal/mol   ΔE = -3 ± 1 kcal/mol
→ O=CCNCBr: activation energy 40 ± 1 kcal/mol   ΔE = -24 ± 1 kcal/mol